Computed reactions, easiest found (gas phase, electronic energies; relative to separate molecules; products apart, ions in contact; closed-shell steps only; machine-learned potential)

reaction, reaction energy, barrier (kcal/mol)
C=C(OC)/C(=C\P)C(=O)F>>CO/C(C)=C(/C=P)C(=O)F  0.1 ± 0.7  24.4 ± 0.7
C=C(OC)/C(=C\P)C(=O)F>>COC1=C(C(=O)F)CPC1  -22.4 ± 0.7  45.0 ± 2.1
C=C(OC)/C(=C\P)C(=O)F>>C=C=C(CP)C(=O)F.C=O  26.3 ± 0.7  58.1 ± 0.7
C=NOCC1CO1>>C=NOCC(C)=O  -28.2 ± 0.5  62.1 ± 2.1
C=NOCC1CO1>>C=NO/C=C/CO  -12.7 ± 0.5  65.1 ± 0.5
C=NOCC1CO1>>C=CCOCN=O  3.7 ± 0.5  70.2 ± 2.1
C=NOCC1CO1>>C=C1CO1.CN=O  35.1 ± 0.5  72.1 ± 0.5
C=NOCC1CO1>>OCC1C=NOC1  -31.6 ± 0.5  75.7 ± 0.5
CC(F)(Br)ON1NCON1>>C1NN=NO1.CC(=O)Br.F  -40.2 ± 0.7  3.6 ± 0.7
CC(F)(Br)ON1NCON1>>Br.C1NN=NO1.CC(=O)F  -42.5 ± 0.7  15.6 ± 0.7
C=C(C)C(C#[O+])COC>>CC1=CC(=O)C[O+](C)C1  -2.5 ± 0.4  36.3 ± 0.4
C=C(C)C(C#[O+])COC>>C=C(C)C1C(=O)C[O+]1C  18.1 ± 0.4  40.3 ± 0.4
C=C(C)C(C#[O+])COC>>CC(=C=C=O)C[O+](C)C  33.6 ± 0.4  68.2 ± 0.4
C=C(C)C(C#[O+])COC>>C=C(C)C=C=[O+]C.C=O  43.3 ± 0.4  78.7 ± 0.4
CC/C(S)=N/C(C)=C=S>>CCC(=S)/N=C(/C)C=S  -7.9 ± 0.6  19.5 ± 0.6
CC/C(S)=N/C(C)=C=S>>CCC(=S)N1C(=S)C1C  4.5 ± 0.6  29.5 ± 0.7
CC/C(S)=N/C(C)=C=S>>CCC1(S)N=C(C)C1=S  0.0 ± 0.6  33.3 ± 0.6
CC/C(S)=N/C(C)=C=S>>CCc1nc(C)c(S)s1  -40.4 ± 0.6  38.9 ± 0.6
CC/C(S)=N/C(C)=C=S>>CCC(=S)N1C(C)=C1S  41.5 ± 0.6  44.9 ± 0.6
CC/C(S)=N/C(C)=C=S>>C/C(C=S)=N/C1(S)CC1  13.0 ± 0.6  67.5 ± 2.1
CC/C(S)=N/C(C)=C=S>>C.CCC(=S)N=C=C=S  38.7 ± 2.1  73.0 ± 2.1
CC#CNNC.O=C=C=CCS>>CNN=C=C(C)C(C=C=O)CS  -51.6 ± 0.8  13.6 ± 0.8
N/C(S)=C1\CCOC(=O)O1>>NC(=S)[C@]12CCO[C@@]1(O)O2  7.8 ± 0.7  29.8 ± 0.7
N/C(S)=C1\CCOC(=O)O1>>[NH3+]/C([S-])=C1\CCOC(=O)O1  27.3 ± 0.7  36.5 ± 0.7
N/C(S)=C1\CCOC(=O)O1>>NC(=S)C1(O)CCOC1=O  -20.5 ± 0.7  41.7 ± 0.7
N/C(S)=C1\CCOC(=O)O1>>Nc1sc(=O)oc1CCO  -5.7 ± 0.7  56.5 ± 0.7
N/C(S)=C1\CCOC(=O)O1>>N=C(S)C1CCOC(=O)O1  -5.3 ± 0.7  58.9 ± 0.7
N/C(S)=C1\CCOC(=O)O1>>C=C/C(OC(=O)O)=C(\N)S  1.6 ± 0.7  75.2 ± 0.7
C=C=C1C=CN1.ClCC=C1NN1>>C=C=C1N[C@H]2NC(=N)[C@H](CCl)[C@@H]12  -102.6 ± 0.8  21.8 ± 0.9
C=C=C1C=CN1.ClCC=C1NN1>>C=C1C2=C[C@H](N2)C2(NN2)[C@H]1CCl  -26.4 ± 0.8  28.1 ± 0.8
C=C=C1C=CN1.ClCC=C1NN1>>C=C=C1N=C[C@H]1[C@@H](CCl)C1NN1  -42.2 ± 0.8  35.3 ± 0.9
CN/C=C(\F)CO>>CN[C]C(F)CO  23.0 ± 0.5  63.9 ± 0.5
CN/C=C(\F)CO>>C=O.CN/C=C\F  21.9 ± 0.5  66.0 ± 0.5
CN/C=C(\F)CO>>CNC=C=CO.F  22.4 ± 0.5  70.3 ± 0.5
CN/C=C(\F)CO>>CNCC1(F)CO1  9.0 ± 0.5  76.5 ± 0.5
CN/C=C(\F)CO>>C/N=C\C(F)=C\O.[H][H]  30.3 ± 0.5  96.7 ± 0.5
C=N/C(F)=N\C(F)=C(\C)Cl>>CC1(Cl)CN=C(F)N=C1F  -30.7 ± 0.7  17.4 ± 0.7
CCCN1CS1>>CCC/N=C\S  -18.9 ± 0.4  42.6 ± 2.0
CCCN1CS1>>[CH2-]/[S+]=N\CCC  10.4 ± 0.4  49.5 ± 0.4
CCCN1CS1>>CC/C=N/CS  -16.5 ± 0.4  49.8 ± 2.1
CCCN1CS1>>CC/C=[NH+]/C[S-]  6.3 ± 0.5  63.2 ± 0.5
CC1=C(F)OOCC1>>C=C(C)C(=O)F.C=O  -52.5 ± 0.6  5.0 ± 0.6